Computed reactions, easiest found (gas phase, no zero-point energy; relative to separate molecules; products apart, ions in contact; closed-shell steps only; from a machine-learned potential)

**C1=CCC=C1.COCC1CCC1**
→ COC[C@@H]1CCC[C@H]2C=C[C@@H]1C2: Ea = 292 ± 9 kJ/mol; energy change -169 ± 2 kJ/mol

* * *

**C[C@@H]1C=CO[C@]1(C)OC=O**
→ C=C1OC=CC1C.O=CO: Ea = 161 ± 2 kJ/mol; energy change 70 ± 2 kJ/mol
→ C[C@@H]1C=CO[C@H]1C.O=C=O: Ea = 244 ± 2 kJ/mol; energy change -65 ± 2 kJ/mol
→ C/C(=C/C=O)C(C)OC=O: Ea = 279 ± 2 kJ/mol; energy change 13 ± 2 kJ/mol
→ C/C(CC=O)=C(/C)OC=O: Ea = 292 ± 2 kJ/mol; energy change 23 ± 2 kJ/mol
→ C=C(OC=O)C(C)CC=O: Ea = 307 ± 2 kJ/mol; energy change 34 ± 2 kJ/mol
→ CC1=C[CH-][OH+]C1(C)OC=O: Ea = 367 ± 2 kJ/mol; energy change 302 ± 2 kJ/mol

* * *

**C#CC(CO)CSCO**
→ C=C=CCSCO.C=O: Ea = 210 ± 3 kJ/mol; energy change 82 ± 3 kJ/mol
→ C#CC(CO)CS.C=O: Ea = 226 ± 3 kJ/mol; energy change 90 ± 3 kJ/mol
→ C#CC(=C)CSCO.O: Ea = 293 ± 3 kJ/mol; energy change 41 ± 3 kJ/mol
→ C#CC(=C)CO.OCS: Ea = 301 ± 3 kJ/mol; energy change 90 ± 3 kJ/mol
→ OCC1C=COCSC1: Ea = 320 ± 3 kJ/mol; energy change -95 ± 3 kJ/mol
→ O/C=C1\CC1CSCO: Ea = 327 ± 3 kJ/mol; energy change 3 ± 3 kJ/mol
→ C=C1OCC1CSCO: Ea = 340 ± 3 kJ/mol; energy change -26 ± 3 kJ/mol
→ C#CCCSCO.C=O: Ea = 400 ± 3 kJ/mol; energy change 82 ± 3 kJ/mol

* * *

**C=C(C)COCCF**
→ C=C(C)C.O=CCF: Ea = 204 ± 2 kJ/mol; energy change 24 ± 2 kJ/mol
→ C=COCC(=C)C.F: Ea = 277 ± 2 kJ/mol; energy change 35 ± 2 kJ/mol
→ CC1(C)COCC1F: Ea = 301 ± 9 kJ/mol; energy change -86 ± 2 kJ/mol
→ C=C(C)CO.C=CF: Ea = 319 ± 2 kJ/mol; energy change 66 ± 2 kJ/mol
→ CC1(CF)CCOC1: Ea = 339 ± 2 kJ/mol; energy change -73 ± 2 kJ/mol

* * *

**C=C(NCO)C(=O)CC**
→ C=O.CCC(=O)C(C)=N: Ea = 161 ± 3 kJ/mol; energy change 73 ± 3 kJ/mol
→ C=C1NCOC1(O)CC: Ea = 203 ± 3 kJ/mol; energy change 17 ± 3 kJ/mol
→ C=C(N)C(=O)CC.C=O: Ea = 205 ± 3 kJ/mol; energy change 76 ± 3 kJ/mol
→ C=NC(=C)C(=O)CC.O: Ea = 263 ± 3 kJ/mol; energy change 77 ± 3 kJ/mol
→ C=C(NCO)/C(O)=C/C: Ea = 316 ± 3 kJ/mol; energy change 50 ± 3 kJ/mol
→ CCC(=O)C1COCN1: Ea = 342 ± 3 kJ/mol; energy change 2 ± 3 kJ/mol

* * *

**CN(C)COCCl**
→ C=O.C=[N+](C)C.[Cl-]: Ea = 101 ± 2 kJ/mol; energy change 91 ± 2 kJ/mol
→ CN1CCOC1.Cl: Ea = 300 ± 2 kJ/mol; energy change 18 ± 2 kJ/mol
→ CCl.CN(C)C=O: Ea = 371 ± 9 kJ/mol; energy change -45 ± 2 kJ/mol

* * *

**C=C(C)COC.C=COC**
→ C=C(CCCOC)COC: Ea = 170 ± 2 kJ/mol; energy change -75 ± 2 kJ/mol
→ C=C(CC(C)COC)OC: Ea = 402 ± 2 kJ/mol; energy change -108 ± 2 kJ/mol

* * *

**N=C1C=C(N)C(S)O1**
→ N=C(O)/C=C(/N)C=S: Ea = 178 ± 3 kJ/mol; energy change 33 ± 2 kJ/mol
→ NC(=O)/C=C(/N)C=S: Ea = 194 ± 2 kJ/mol; energy change -19 ± 2 kJ/mol
→ N=C1C[C@@]2(N)S[C@H]2O1: Ea = 202 ± 2 kJ/mol; energy change 40 ± 2 kJ/mol
→ N#C/C=C(/N)C(O)S: Ea = 278 ± 2 kJ/mol; energy change 27 ± 2 kJ/mol
→ N=C=CC(N)C(=O)S: Ea = 307 ± 2 kJ/mol; energy change 95 ± 2 kJ/mol
→ N=C(/C=[C-]/[NH3+])OC=S: Ea = 375 ± 2 kJ/mol; energy change 311 ± 2 kJ/mol
→ C=C(N)C(S)OC#N: Ea = 415 ± 2 kJ/mol; energy change 125 ± 2 kJ/mol